Calculated reactions (electronic energies, gas phase; relative to separate molecules; closed-shell steps only)

reaction, barrier (kJ/mol)
C=C1CCC2(C)[BH2-][SH+]C12N>>C=C1CCC(C)([BH2-]S)C1=[NH2+]  14 ± 3
C=C1CCC2(C)[BH2-][SH+]C12N>>C=C1CC[C@@]2(C)[BH2-]S[C@@]12[NH3+]  111 ± 3
CC[C@@H]1CCC[C@@H]1C>>C=CCCCCCC  374 ± 8
CC[C@@H]1CCC[C@@H]1C>>C.CCC1C=CCC1  380 ± 8
CC[C@@H]1CCC[C@@H]1C>>C=CC(CC)CCC  455 ± 1
C=C=C(Cl)N(C(C)C)C(C)O>>C=C=C(Cl)NC(C)C.CC=O  189 ± 3
C=C=C(Cl)N(C(C)C)C(C)O>>C=C/C(Cl)=N/C(C)C.C=CO  202 ± 3
C=C=C(Cl)N(C(C)C)C(C)O>>C.C=C=C(Cl)N(C=O)C(C)C  335 ± 3
CC1(N)C=NC1.OC=C=S>>C[C@@]1(N)CN[C@@H]1C(=S)C=O  34 ± 3
CC1(N)C=NC1.OC=C=S>>C[C@@]1(N)CN[C@@H]1SC#CO  82 ± 3
CC1(N)C=NC1.OC=C=S>>C[C@@]1(N)CN[C@H]1OC=C=S  115 ± 3
CC1(N)C=NC1.OC=C=S>>CC1(N)C=NC1.S=C1CO1  232 ± 3
BN[C@@H]1C[C@H]1C.SC[SiH2]Cl>>BN[C@@H](CC)C[Si@H](Cl)CS  300 ± 3
CC1=C2[C@@H]([C@@H](N)C1)C2(C)C>>CC1=CC(=C(C)C)C(N)C1  293 ± 9
C=C=C(F)/C(Br)=C(\Cl)C1NO1>>C=C=C(F)/C(Br)=C(Cl)/C=[NH+]/[O-]  158 ± 9
C=C=C(F)/C(Br)=C(\Cl)C1NO1>>CC1=C(F)C1(Br)/C(Cl)=C1/NO1  252 ± 3
C=C(C)C#CC(O)=C(C)C>>CC1=C=C=C(O)C(C)(C)C1  351 ± 9